Calculated relative energies of isomers, kJ/mol (gas phase, electronic energies; best shapes found; machine-learned potential, ±2 kJ/mol)

NC1C=CC(=O)C1  0
NC1C=CC(O)=C1  60
C=CC(N)C=C=O  113
N[C@H]1[C@H]2CC(=O)[C@@H]12  125
N[C@H]1[C@H]2C[C@@H]1C2=O  189
C=CC([NH3+])C#C[O-]  296

---

CN1[C@H](F)[C@@H](S)CCP1C  0
CN1[C@H](F)[C@H](S)CCP1C  26
C/N=C(\F)C(S)CCPC  93
CN/C(F)=C(\S)CCPC  120
CN[C@]1(F)S[C@@H]1CCPC  124

---

C=C(C#CCC)C(C)(C)O  0
CCC#C[C@]1(C)C[C@]1(C)O  39
CCC#C[C@]1(C)C[C@@]1(C)O  39
CC(=C=C1CC1)C(C)(C)O  78

---

COC(=C=CO)N[SiH](C)O  0
COC(=C=CO)N(O)[SiH2]C  362
CO[C-](/C=C\O)/[N+](O)=[SiH]/C  430
COC(=C=C[O-])[NH+](O)[SiH2]C  467

---

NC(=O)C[C@@H](N)[C@@H](Br)NS  0
N=C(O)C[C@@H](N)[C@@H](Br)NS  59
N[C@]1(O)C[C@H]([C@@H](Br)NS)N1  121

---

C/C(=C\CC(=O)CF)CBr  0
C=CC(C)(CBr)C(=O)CF  23
C=CC(C)(CBr)/C(O)=C\F  78

---

CC(N)(F)C(=O)Br  0
CC(F)(Br)C(=N)O  26
C[C@]1(F)N[C@]1(O)Br  130
C[C-](F)/[NH+]=C(\O)Br  265

---

C=C(C)C(=S)CC  0
CCC1=C(C)CS1  8
C=C(C)/C(S)=C/C  13
CC[C@]12C[C@@]1(C)S2  99

---

NCC1CC(=O)CO1  0
NCC1CC(O)=CO1  58
NC[C@H]1C[C@]1(O)C=O  68
NC[C@H]1C[C@@]1(O)C=O  77
N[C@H]1[C@@H]2O[C@H]1C[C@H]2O  95
CC(CN)OC=C=O  137

---

BrC1=CC[SiH2]C1  0
C=C=CC[SiH2]Br  8
C=C1CC1[SiH2]Br  25
C=C(Br)C1C[SiH2]1  142
C[C@]1(Br)[C@H]2C[Si@H]21  146